Lowest calculated barriers found (gas phase, electronic energies; products apart)

Reactions of O=C(O)N(S)CF

| product | barrier (kcal/mol) | reaction energy (kcal/mol) | kind |
|---|---|---|---|
| C=[N+]([S-])C(=O)O.F | 41.1 ± 0.5 | 31.2 ± 0.5 | loss of hydrogen fluoride |
| FCNS.O=C=O | 45.7 ± 0.5 | -3.4 ± 0.5 | loss of carbon dioxide |
| OC1(O)SN1CF | 50.5 ± 0.5 | 34.3 ± 0.5 |  |
| O/C(=N\CF)OS | 55.6 ± 0.6 | 28.4 ± 0.5 | [1,3] shift of a group |
| C=NS.O=C(O)F | 59.2 ± 0.5 | 21.0 ± 0.5 |  |
| C=NC(=O)O.FS | 75.7 ± 0.5 | 36.6 ± 0.5 |  |
| FCN=S.O=CO | 102.3 ± 2.1 | 46.8 ± 2.1 | loss of formic acid |